Calculated relative energies of isomers, kJ/mol (gas phase, no zero-point energy; best shapes found; ±3 kJ/mol)

isomer,energy
N=CCc1c[nH]nc1P,0
CC1=CNNC1(P)C#N,91
N=C1CC2=CNNC12P,241
N=C1CC2=C[N-][NH2+]C12P,315

isomer,energy
CC(C)[C@@H](C)S[C@@H](C)C=O,0
C=C(CO)SC(C)C(C)C,51
CC(C)[C@@H](C)S[C@]1(C)CO1,88